Calculated reaction energies (electronic energies, gas phase; reactants and products apart; closed-shell steps only; from a machine-learned potential, ±0.7 kcal/mol)

product, reaction energy (kcal/mol)

Reactions of FC1(Br)CN1.O=CC12ON1C(=S)CS2
F[C@]1(Br)CN[C@@H]([C@]23ON2C(=S)CS3)O1	-45.9


Reactions of O=C(Cl)[C@]12CNSC[C@H]1N2
NC[C@]1(C(=O)Cl)N[C@@H]1C=S	4.9
O[C@@]1(Cl)N2[C@@H]3CSNC[C@]321	28.8
N=C1CSNC/C1=C(/O)Cl	-11.6
NC1CSNC=C1C(=O)Cl	-21.2
NC1(C(=O)Cl)C=CSNC1	-14.8


Reactions of C[C@H](CO)[C@@H](F)N(C)[C@H](C)F
C=CN(C)[C@H](F)[C@H](C)CO.F	14.3  (loss of hydrogen fluoride)
C=C(C)[C@@H](F)N(C)[C@H](C)F.O	10.5  (loss of water)
C=CF.CN[C@H](F)[C@H](C)CO	23.7
C/C(=C/F)CO.CNC(C)F	21.9
C[C@@H]1C[C@@](C)(F)N(C)[C@@H]1F.O	-14.4  (loss of water)


Reactions of NCC#CCS.NP1[C@H]2C[C@H]21
NCC([C-]1C[SH+]1)C12CC1P2N	17.1


Reactions of FC1=CN(CCl)OCC1
C=C(F)/C=N/CCl.C=O	-2.3  (retro-[4+2] cycloaddition)
[O-]/[N+](=C\C1(F)CC1)CCl	19.1  ([1,4] shift of a group)


Reactions of O[C@H]1C[C@H]2C[SiH2][C@@H]1N2
O[SiH2]CC1CC=CN1	-28.6
C1=C[C@H]2N[C@@H]1C[SiH2]2.O	12.8  (loss of water)
C[C@H]1C[SiH2][C@@H](C=O)N1	-1.5